Calculated reaction path (gas phase, no zero-point energy; machine-learned potential, ±0.8 kcal/mol)

C=N[C@@]1(/N=C/C(C)=O)C[C@@H]1N → C=N/C(CC=N)=N\CC(C)=O

Start (Å)
C 1.71 -2.70 -0.30
N 1.13 -1.64 -0.68
C 0.44 -0.81 0.24
N -0.34 0.24 -0.29
C -0.45 0.38 -1.55
C -1.27 1.50 -2.09
C -1.98 2.41 -1.12
O -1.35 1.64 -3.30
C -0.08 -1.33 1.57
C 1.11 -0.45 1.59
N 1.04 0.84 2.18
H 2.25 -3.29 -1.03
H 1.70 -3.08 0.73
H 0.03 -0.27 -2.28
H -1.28 2.81 -0.40
H -2.72 1.83 -0.56
H -2.47 3.21 -1.67
H 0.04 -2.39 1.77
H -1.02 -0.90 1.89
H 2.07 -0.94 1.71
H 0.15 1.27 1.98
H 1.75 1.45 1.79

Saddle point (Å), 45 kcal/mol above the start
C 1.20 -3.08 -0.31
N 0.66 -1.99 -0.70
C -0.14 -1.23 0.18
N -0.70 -0.11 -0.23
C -0.01 0.67 -1.10
C -0.65 1.91 -1.61
C -1.84 2.45 -0.86
O -0.18 2.48 -2.58
C -0.02 -1.28 1.67
C 1.18 -0.36 1.49
N 1.14 0.93 1.26
H 1.75 -3.67 -1.03
H 1.14 -3.46 0.72
H 0.74 0.24 -1.77
H -1.53 2.76 0.14
H -2.60 1.68 -0.74
H -2.24 3.31 -1.40
H 0.22 -2.23 2.14
H -0.86 -0.79 2.15
H 2.11 -0.86 1.22
H 0.23 1.30 1.56
H 0.87 1.10 -0.01

Product (Å), -10 kcal/mol from the start
C 1.60 -2.41 -0.42
N 1.51 -1.15 -0.29
C 0.40 -0.59 0.38
N -0.52 0.04 -0.22
C -0.42 0.15 -1.66
C -1.19 1.34 -2.22
C -2.29 1.93 -1.38
O -0.90 1.77 -3.31
C 0.41 -0.69 1.88
C 1.63 -0.04 2.49
N 1.62 0.90 3.35
H 2.46 -2.81 -0.94
H 0.87 -3.11 -0.01
H -0.86 -0.74 -2.13
H -1.86 2.37 -0.48
H -2.97 1.14 -1.04
H -2.83 2.67 -1.96
H 0.41 -1.75 2.16
H -0.50 -0.22 2.25
H 2.59 -0.42 2.17
H 0.66 1.17 3.57
H 0.60 0.23 -2.03

Changing bonds at start, saddle and product (Å; atoms numbered as listed): C3–C10 1.54, 2.06, 2.50; N11–H22 1.01, 1.31, 5.51; C5–H22 4.14, 1.47, 1.09